Calculated reactions, lowest barriers found (electronic energies, gas phase; products apart; machine-learned potential)

{
  "reactant": "CC(C)=C1CCC(N)O1",
  "reactions_kcal_mol": [
    {
      "product": "CC(C)C(=O)CCC=N",
      "barrier": 42.5,
      "reaction_energy": -0.5,
      "error": 0.6
    },
    {
      "product": "CC(C)=C(O)CCC=N",
      "barrier": 49.8,
      "reaction_energy": 8.5,
      "error": 0.6
    },
    {
      "product": "CC(C)=C([O-])CCC=[NH2+]",
      "barrier": 58.6,
      "reaction_energy": 55.6,
      "error": 2.1,
      "type": "ring opening"
    },
    {
      "product": "CCC(OC=N)=C(C)C",
      "barrier": 102.7,
      "reaction_energy": 11.8,
      "error": 0.6
    }
  ]
}

* * *

{
  "reactant": "NC1(F)CC(=O)CO1",
  "reactions_kcal_mol": [
    {
      "product": "F.N=C1CC(=O)CO1",
      "barrier": 37.5,
      "reaction_energy": 12.9,
      "error": 0.6,
      "type": "loss of hydrogen fluoride"
    },
    {
      "product": "C=C(O)COC(=N)F",
      "barrier": 57.8,
      "reaction_energy": 18.3,
      "error": 0.6
    },
    {
      "product": "N=C(F)CC(=O)CO",
      "barrier": 58.1,
      "reaction_energy": 11.2,
      "error": 0.6
    },
    {
      "product": "NC(=O)CC(=O)CF",
      "barrier": 70.4,
      "reaction_energy": -4.5,
      "error": 0.6
    },
    {
      "product": "NC1(F)C=C(O)CO1",
      "barrier": 80.9,
      "reaction_energy": 11.1,
      "error": 0.6,
      "type": "[1,3] hydrogen shift"
    },
    {
      "product": "NC1(F)CC(O)=CO1",
      "barrier": 81.8,
      "reaction_energy": 14.9,
      "error": 0.6,
      "type": "[1,3] hydrogen shift"
    },
    {
      "product": "CC(=O)COC(=N)F",
      "barrier": 89.4,
      "reaction_energy": 12.3,
      "error": 0.6
    }
  ]
}